Calculated reactions, lowest barriers found (electronic energies, gas phase; products apart; closed-shell steps only; from a machine-learned potential)

{
  "reactant": "CS/C([O-])=C(\\C)CCO",
  "reactions_kj_mol": [
    {
      "product": "CSC1(O)OCC[C-]1C",
      "barrier": 225,
      "reaction_energy": 173,
      "error": 3
    },
    {
      "product": "CS/C(O)=C(\\C)[CH-]CO",
      "barrier": 251,
      "reaction_energy": 160,
      "error": 3
    },
    {
      "product": "CC(C)(CCO)C(=O)[S-]",
      "barrier": 291,
      "reaction_energy": -97,
      "error": 9,
      "type": "[1,3] shift of a group"
    }
  ]
}

* * *

{
  "reactant": "C[C@H](F)[C@@H](C)O",
  "reactions_kj_mol": [
    {
      "product": "C=CC(C)O.F",
      "barrier": 246,
      "reaction_energy": 75,
      "error": 2,
      "type": "loss of hydrogen fluoride"
    },
    {
      "product": "C/C=C(/C)O.F",
      "barrier": 270,
      "reaction_energy": 47,
      "error": 2,
      "type": "loss of hydrogen fluoride"
    },
    {
      "product": "C=CC(C)F.O",
      "barrier": 304,
      "reaction_energy": 72,
      "error": 2,
      "type": "loss of water"
    },
    {
      "product": "C/C=C(/C)F.O",
      "barrier": 326,
      "reaction_energy": 54,
      "error": 2,
      "type": "loss of water"
    },
    {
      "product": "CC(=O)C(C)F.[H][H]",
      "barrier": 386,
      "reaction_energy": 100,
      "error": 2,
      "type": "loss of hydrogen"
    },
    {
      "product": "C.CC(F)C=O",
      "barrier": 399,
      "reaction_energy": 66,
      "error": 9,
      "type": "loss of methane"
    }
  ]
}

* * *

{
  "reactant": "C[C@@H](O)[C@H]1O[C@@H]2CCN12",
  "reactions_kj_mol": [
    {
      "product": "CC(O)/C=N/CCC=O",
      "barrier": 131,
      "reaction_energy": -116,
      "error": 3
    },
    {
      "product": "C1=NCC1.CC(O)C=O",
      "barrier": 171,
      "reaction_energy": 16,
      "error": 3,
      "type": "retro-[2+2] cycloaddition"
    },
    {
      "product": "C=C[C@H]1O[C@@H]2CCN12.O",
      "barrier": 314,
      "reaction_energy": 80,
      "error": 3,
      "type": "loss of water"
    }
  ]
}